Partners for C=CC/C=C/C(=O)OC: lowest calculated barriers found (electronic energies, gas phase; reactants and products apart; closed-shell steps only; from a machine-learned potential)

| partner | products | barrier (kJ/mol) | reaction energy (kJ/mol) |
|---|---|---|---|
| methylamine | CNCCC/C=C/C(=O)OC | 209 ± 3 | -79 ± 3 |
| hydrogen fluoride | C=CC/C=C/C(=O)F.CO | 173 ± 3 | 43 ± 3 |
| water | C=CCC(O)CC(=O)OC | 203 ± 2 | -63 ± 2 |
| formonitrile oxide | C=CC[C@@H]1ON=C[C@H]1C(=O)OC | 49 ± 4 | -184 ± 4 |
| trimethylphosphine | COC(=O)/C=C/CCCCP(C)C | 375 ± 4 | -95 ± 4 |
| ethanol | CCOC(C)C/C=C/C(=O)OC | 217 ± 2 | -81 ± 2 |